Loss of ketene, calculated reaction energy (gas phase, no zero-point energy; products apart; closed-shell steps only; ±0.5 kcal/mol)

reaction energy in kcal/mol
C=C(O)CC=N → C=C=O.C=CN: 20
C#CO[C@@]1(C)C[C@H]1C → C=C1CC1C.C=C=O: -4
C#CO[C@@]1(C)C[C@H]1C → C=C=O.CC1=CC1C: 7
C#COC/C=N/C=S → C=C=NC=S.C=C=O: -12
C=COC1(C=O)C=N1 → C=C=O.O=CC1=NC1: 11
CC(=O)[C@@H]1CCC[C@H]1OP(=O)(O)O → C=C=O.O=P(O)(O)OC1CCCC1: 34